Calculated relative energies of isomers, kcal/mol (electronic energies, gas phase; best shapes found)

F/C(Br)=C\C1CN=C=NS1 < F/C(Br)=C1/C2=NSC1CN2 < F/C(Br)=C1/C2=NCC1SN2 < F[C@@]1(Br)C2=C3NC[C@@H]2SN31
0.0, 29.8 ± 0.7, 31.5 ± 0.7, 59.3 ± 2.1

---

CP[C@@]1(C)OC=N[C@@H]1CN < C[C@@]1(O)PCC=N[C@@H]1CN < CC(=O)PCC/N=C/CN < CC(=O)C(CN)/N=C\CP < C=N[C@H](CN)[C@](C)(O)P=C < C[C@@]1([O-])PCC=[NH+][C@@H]1CN
0.0, 4.6 ± 0.7, 11.8 ± 0.7, 12.8 ± 0.7, 26.5 ± 0.7, 41.3 ± 0.7

---

C=CCC[SiH](O)SC < CS[C@@H]1CCC[Si@@H]1O < CS[C@@H]1C[C@@H](C)O[SiH2]1 < CS[C@@H]1C[C@H](C)O[SiH2]1 < CSC1CCCO[SiH2]1 < C=CCC([SiH2]O)SC
0.0, 1.5 ± 0.6, 17.4 ± 0.6, 17.7 ± 0.6, 17.9 ± 0.6, 26.2 ± 0.6

---

CC1=C(O)C(=S)NCC1 < CC1CCN=C(S)C1=O < CC1=C(O)C(S)=NCC1 < CC1CC=NC(S)=C1O < C=C1CCNC(S)=C1O < CC1=CCNC(S)=C1O < C[C@@H]1C(O)=C(S)N2C[C@H]12 < CC1=C(O)C(S)=[NH+][CH-]C1
0.0, 10.3 ± 0.6, 18.1 ± 0.6, 19.3 ± 0.6, 22.8 ± 0.6, 24.2 ± 0.6, 41.3 ± 0.6, 42.9 ± 0.6

---

C/C(=N/S)OC(Cl)NN < C[C@@]1(O[C@@H](Cl)NN)NS1 < C=C(NS)OC(Cl)NN < C=C([N-]S)[OH+]C(Cl)NN
0.0, 11.7 ± 0.6, 12.7 ± 0.6, 71.2 ± 0.6

---

C=C(N)S/C(=C\C=N)C(C)C ≈ CC(C)C#CC(N)CC(N)=S < C=C(N)SC(=C=CN)C(C)C
0.0, 0.0, 17.6 ± 0.8